Calculated reactions (electronic energies, gas phase; reactants and products apart; closed-shell steps only)

C[C:2](C)=C(N)C=[CH2:1]>>C[C:2]1(C)C(N)=C[CH2:1]1
formed C1-C2
reaction energy +6.0 ± 0.5 kcal/mol   Ea = 44.7 ± 0.5 kcal/mol

CC(=C(N)C=[CH2:1])[CH3:2]>>CC(/C(N)=C\[CH3:1])=[CH2:2]
broken C2-H3; formed C1-H3
reaction energy +1.4 ± 0.5 kcal/mol   Ea = 70.1 ± 0.5 kcal/mol

C=C[C:1](N)=[C:2](C)[CH3:3]>>C=C[C@:1]1(N)[C@@H:2](C)[CH2:3]1
broken C3-H4; formed C1-C3, C2-H4
reaction energy +13.8 ± 0.5 kcal/mol   Ea = 74.9 ± 0.5 kcal/mol

CC(=C(N)C=[CH2:1])[CH3:2]>>CC1=[CH:2][CH2:1]C=C1N.[H:3][H:4]
broken C2-H3, C2-H4; formed C1-C2, H3-H4
reaction energy +15.0 ± 0.5 kcal/mol   Ea = 98.7 ± 2.1 kcal/mol

C=C[C:1](C[SiH3])=[O:2].[FH:3]>>C=C[C:1](C[SiH3])([OH:2])[F:3]
broken F3-H4; formed C1-F3, O2-H4
reaction energy -5.7 ± 0.5 kcal/mol   Ea = 32.9 ± 0.5 kcal/mol

C=CC(=O)C[SiH3:1].[FH:2]>>C=CC(=O)C[SiH2:1][F:2].[H:3][H:4]
broken Si1-H3, F2-H4; formed Si1-F2, H3-H4
reaction energy -27.9 ± 0.5 kcal/mol   Ea = 34.0 ± 0.5 kcal/mol

O=C(C[SiH3])[CH:2]=[CH2:1].[FH:3]>>O=C(C[SiH3])[CH2:2][CH2:1][F:3]
broken F3-H4; formed C1-F3, C2-H4
reaction energy -12.1 ± 0.5 kcal/mol   Ea = 47.5 ± 0.5 kcal/mol

O=C(C[SiH3])[CH:2]=[CH2:1].[FH:3]>>O=C(C[SiH3])[CH:2]([CH3:1])[F:3]
broken F3-H4; formed C1-H4, C2-F3
reaction energy -14.0 ± 0.5 kcal/mol   Ea = 50.2 ± 0.5 kcal/mol

CC(C)C[C:1](C#N)([OH:2])[N+:3](=O)[O-:4]>>CC(C)C[C:1](C#N)=[O:2].O=[N:3][OH:4]
broken C1-N3, O2-H5; formed O4-H5
reaction energy +4.6 ± 0.8 kcal/mol   Ea = 22.8 ± 0.8 kcal/mol

CC(C)[CH2:2][C:1](O)(C#N)[N+:3](=O)[O-:4]>>CC(C)/[CH:2]=[C:1](/O)C#N.O=[N:3][OH:4]
broken C1-N3, C2-H5; formed O4-H5
reaction energy +10.7 ± 0.8 kcal/mol   Ea = 41.9 ± 0.8 kcal/mol

CC(C)C[C:1](O)(C#N)[N+:2]([O-])=[O:3]>>CC(C)C[C:1](O)(C#N)[O:3][N:2]=O
broken C1-N2; formed C1-O3
reaction energy -2.9 ± 0.8 kcal/mol   Ea = 54.0 ± 0.8 kcal/mol

C[CH:3](C)CC(O)(C#N)[N+](=[O:1])[O-:2]>>C[C:3]1(C)CC(O)(C#N)N([OH:2])[O:1]1
broken C3-H4; formed O1-C3, O2-H4
reaction energy -2.3 ± 0.8 kcal/mol   Ea = 56.9 ± 2.1 kcal/mol

CC(=O)N/C=[CH:1]/C(C)=[O:2]>>CC(=O)NC=[C:1]=C(C)[OH:2]
broken C1-H3; formed O2-H3
reaction energy +28.4 ± 0.6 kcal/mol   Ea = 64.9 ± 0.6 kcal/mol

CC(=O)/[CH:1]=C/[NH:2]C(C)=O>>CC(=O)[CH2:1]/C=[N:2]/C(C)=O
broken N2-H3; formed C1-H3
reaction energy +11.6 ± 0.6 kcal/mol   Ea = 71.0 ± 0.6 kcal/mol

CC(/C=C/[NH:2][C:3](C)=O)=[O:1]>>C/C(=C/C=[NH:2])[O:1][C:3](C)=O
broken N2-C3; formed O1-C3
reaction energy +15.2 ± 0.6 kcal/mol   Ea = 78.4 ± 0.6 kcal/mol

CC(=O)/[CH:1]=C/[NH:2]C(C)=O>>CC(=O)[CH2:1]/C=[N:2]\C(C)=O
broken N2-H3; formed C1-H3
reaction energy +12.1 ± 0.6 kcal/mol   Ea = 80.5 ± 0.6 kcal/mol

CC(=O)/C=C/[NH:1][C:2](=O)[CH3:3]>>CC(=O)/C=C/[N:1]=[C:2]=O.[CH4:3]
broken N1-H4, C2-C3; formed C3-H4
reaction energy +18.9 ± 0.6 kcal/mol   Ea = 87.5 ± 0.6 kcal/mol